Calculated relative energies of isomers, kcal/mol (gas phase, no zero-point energy; best shapes found)

isomer,energy
O=C(CO)/C(O)=C/S,0.0
O=C(CO)C(=O)CS,2.4 ± 0.6
O=C1CSC1(O)CO,4.4 ± 0.6
O=C(CO)C1(O)CS1,6.2 ± 0.6

isomer,energy
Cc1ccc(CC(=O)C(=O)CN)cc1,0.0
Cc1ccc(C(C=O)C(=O)CN)cc1,3.7 ± 1.0
CC1=C[C@@H]2OC(C(=O)CN)=C[C@H]2C=C1,41.3 ± 1.0

isomer,energy
CC(=O)CCC#N,0.0
C=C1CCC(=N)O1,10.1 ± 0.5
C=C(O)CCC#N,11.5 ± 0.5
C=C1CC=C(N)O1,20.1 ± 0.5
C#CCCC(N)=O,22.0 ± 0.5
CC(=O)CC=C=N,28.0 ± 0.5
C#CCCC(=N)O,33.7 ± 0.5
C=C(O)CC=C=N,39.0 ± 0.5

isomer,energy
C=C(O)C1=C(C)CNC1,0.0
C=C1CNC/C1=C(/C)O,2.6 ± 0.6
C[C@@H]1CNC[C@]12CC2=O,18.5 ± 0.6

isomer,energy
O=C(CCF)C(=O)CC(F)(F)F,0.0
O=C(CC(F)(F)F)/C(O)=C/CF,2.8 ± 0.8
O=C(CCF)/C(O)=C/C(F)(F)F,4.5 ± 0.8
O=C(CCF)/C(O)=C\C(F)(F)F,7.6 ± 0.8
OC1(CC(F)(F)F)O/C1=C/CF,33.8 ± 0.8

isomer,energy
C=C(C(C)Br)C(C)(C)F,0.0
CC(C)=C(CF)C(C)Br,3.6 ± 0.6
C/C(Br)=C(/CF)C(C)C,6.7 ± 0.6